Easiest reactions found, calculated (gas phase, no zero-point energy; products apart, ions in contact; closed-shell steps only)

{"reactant": "C#CCC(=O)CC(=O)[O-]", "reactions_kcal_mol": [{"product": "C#C/C=C(\\[O-])CC(=O)O", "barrier": 11, "reaction_energy": 4, "error": 1, "type": "[1,5] hydrogen shift"}, {"product": "C#CCC(=C)[O-].O=C=O", "barrier": 18, "reaction_energy": 14, "error": 1, "type": "dissociation"}, {"product": "O=C1C[C-]=COC(=O)C1", "barrier": 26, "reaction_energy": 24, "error": 1, "type": "ring closure (ring of 7)"}, {"product": "C#CCC(=O)OC(=C)[O-]", "barrier": 37, "reaction_energy": 19, "error": 1, "type": "[1,3] shift of a group"}, {"product": "C#CCC(=O)/C=C(\\[O-])O", "barrier": 41, "reaction_energy": 3, "error": 1, "type": "[1,3] hydrogen shift"}, {"product": "C#C.O=C1C=C([O-])OC1", "barrier": 63, "reaction_energy": 13, "error": 1, "type": "loss of acetylene"}]}

* * *

{"reactant": "C=CC(C)(N)OC(=C)N", "reactions_kcal_mol": [{"product": "C/C(N)=C\\CCC(N)=O", "barrier": 17, "reaction_energy": -33, "error": 1, "type": "[3,3] sigmatropic shift"}, {"product": "C/C(N)=C/CCC(N)=O", "barrier": 19, "reaction_energy": -36, "error": 1, "type": "[3,3] sigmatropic shift"}, {"product": "C[C@@H]1CC(=N)O[C@]1(C)N", "barrier": 49, "reaction_energy": -35, "error": 1}, {"product": "C=C=N.C=CC(C)(N)O", "barrier": 61, "reaction_energy": 23, "error": 1}]}

* * *

{"reactant": "C=C=CC(O)CP", "reactions_kcal_mol": [{"product": "C#CC.O=CCP", "barrier": 44, "reaction_energy": 12, "error": 1}, {"product": "C#C/C=C/CP.O", "barrier": 71, "reaction_energy": 11, "error": 1, "type": "loss of water"}, {"product": "C=C=C=CCP.O", "barrier": 72, "reaction_energy": 20, "error": 1, "type": "loss of water"}]}

* * *

{"reactant": "CCCOCCOCC(=O)Cl", "reactions_kcal_mol": [{"product": "CCCOCCOC=C=O.Cl", "barrier": 58, "reaction_energy": 38, "error": 1, "type": "loss of hydrogen chloride"}, {"product": "C=C(O)Cl.CCCOCC=O", "barrier": 66, "reaction_energy": 23, "error": 1}, {"product": "CCCOCCOC(=O)CCl", "barrier": 74, "reaction_energy": -12, "error": 1}, {"product": "CCCOCCO/C=C(/O)Cl", "barrier": 78, "reaction_energy": 20, "error": 1, "type": "[1,3] hydrogen shift"}]}

* * *

{"reactant": "CC(CN)CC(=N)O", "reactions_kcal_mol": [{"product": "CC(CN)CC(N)=O", "barrier": 34, "reaction_energy": -11, "error": 1, "type": "[1,3] hydrogen shift"}, {"product": "C[C@@H]1CN[C@](N)(O)C1", "barrier": 45, "reaction_energy": -3, "error": 1}, {"product": "CC1CNC(=N)C1.O", "barrier": 46, "reaction_energy": 2, "error": 1, "type": "loss of water"}, {"product": "CC(CN)CC#N.O", "barrier": 63, "reaction_energy": 7, "error": 1, "type": "loss of water"}, {"product": "C=C(N)O.C=CCN", "barrier": 68, "reaction_energy": 37, "error": 1}, {"product": "C=C(C)CC(=N)O.N", "barrier": 71, "reaction_energy": 12, "error": 1, "type": "loss of ammonia"}, {"product": "CC(C)CN.N=C=O", "barrier": 87, "reaction_energy": 5, "error": 1, "type": "loss of isocyanic acid"}]}

* * *

{"reactant": "C=C=C/C(=C\\C(=C)O)SC", "reactions_kcal_mol": [{"product": "C=C1C=C(SC)C=C(O)C1", "barrier": 18, "reaction_energy": -39, "error": 1, "type": "ring closure (ring of 6)"}]}

* * *

{"reactant": "C=CC[C@@H](O)[C@@H](O)N(C)C", "reactions_kcal_mol": [{"product": "C[C@H]1C[C@@H](O)[C@H](N(C)C)O1", "barrier": 58, "reaction_energy": -12, "error": 1}, {"product": "C=C/C=C/C(O)N(C)C.O", "barrier": 72, "reaction_energy": 11, "error": 1, "type": "loss of water"}, {"product": "CN(C)[C@H](O)[C@H](O)C1CC1", "barrier": 80, "reaction_energy": 5, "error": 2}, {"product": "C=CC.CN(C)C(O)C=O", "barrier": 90, "reaction_energy": 14, "error": 1, "type": "loss of propene"}]}

* * *

{"reactant": "C=C/C(=C(\\C)N)N(C)CC", "reactions_kcal_mol": [{"product": "C=C(N)/C(=C\\C)N(C)CC", "barrier": 37, "reaction_energy": 0, "error": 1, "type": "[1,5] hydrogen shift"}, {"product": "C.C=CC(=C=N)N(C)CC", "barrier": 105, "reaction_energy": 30, "error": 2, "type": "loss of methane"}]}